Loss of ammonia: 12 computed examples (gas phase, electronic energies; products apart; closed-shell steps only; machine-learned potential)

barrier, reaction energy in kJ/mol
C=C(SC(N)O)P(F)CF → C=C(SC=O)P(F)CF.N: 150 ± 3, 22 ± 3
NSC1=C(CS)OCC1 → N.S=C1CCO/C1=C/S: 199 ± 3, 16 ± 3
C=C(S)C(=C=O)CSN → C=C(S)C(=C=O)C=S.N: 224 ± 3, 22 ± 3
NC1CN=NC1=C=S → N.S=C=C1C=CN=N1: 236 ± 2, 15 ± 2
C=C1CCNC1(N)CC → C=C1CCN=C1CC.N: 237 ± 3, 14 ± 3
NSC1=C(CS)OCC1 → N.S=C1CCO/C1=C\S: 243 ± 9, 9 ± 3
C[C@H]1[C@H](C)CCN[C@@H]1N → C[C@@H]1C=NCC[C@H]1C.N: 267 ± 3, 52 ± 3
C=C(CCN)C(C)/C=N/C → C=CC(=C)C(C)/C=N/C.N: 271 ± 3, 44 ± 3
C[C@@](N)(CP)[C@H](CO)CCl → C/C(CP)=C(\CO)CCl.N: 286 ± 3, 64 ± 3
C=CC(C)(N)C(=O)O → C=CC(=C)C(=O)O.N: 293 ± 2, 56 ± 2
C=C([C@H](C)N)[C@@H](C)OC → C=CC(=C)C(C)OC.N: 310 ± 3, 55 ± 3
CSC[C@@](C)(N)[C@@H](F)[SiH3] → C=C(CSC)C(F)[SiH3].N: 343 ± 3, 75 ± 3